Calculated reactions (electronic energies, gas phase; products apart; ±0.7 kcal/mol)

C=C[CH:2]([NH:1]/C=C/C(N)=O)[SH:3]>>C=C[CH:2]=[S:3].NC(=O)/C=C/[NH2:1]
broken N1–C2, S3–H4; formed N1–H4
Ea = 39.0 kcal/mol, energy change 12.2 kcal/mol

NC(=O)/[CH:1]=C/[NH:2][CH:3](S)C=[CH2:4]>>NC(=O)[CH:1](C=[NH:2])[CH2:4]/C=[CH:3]\S
broken N2–C3; formed C1–C4
Ea = 39.8 kcal/mol, energy change -5.9 kcal/mol

C=CC(N/C=[CH:1]/C(N)=O)[SH:2]>>C=CC(/[NH+]=C/[CH2:1]C(N)=O)[S-:2]
broken S2–H3; formed C1–H3
Ea = 40.9 kcal/mol, energy change 18.1 kcal/mol

C=CC(S)N/C=C/C([NH2:1])=[O:2]>>C=CC(S)N/C=C/C(=[NH:1])[OH:2]
broken N1–H3; formed O2–H3
Ea = 46.1 kcal/mol, energy change 10.8 kcal/mol

NC(=O)/C=[CH:1]/[NH:2][CH:3](S)C=[CH2:4]>>NC(=O)C=[C:1]=[NH:2].S/[CH:3]=C/[CH3:4]
broken C1–H5, N2–C3; formed C4–H5
Ea = 59.2 kcal/mol, energy change 22.0 kcal/mol

C=CC(S)[NH:2]/C=[CH:1]/C(N)=O>>C=CC(S)/[N:2]=C/[CH2:1]C(N)=O
broken N2–H3; formed C1–H3
Ea = 63.7 kcal/mol, energy change 0.5 kcal/mol